Calculated reactions, lowest barriers found (gas phase, electronic energies; reactants and products apart; machine-learned potential)

Br.c1ccc(C2CO2)cc1

| product | barrier (kJ/mol) | reaction energy (kJ/mol) | kind |
|---|---|---|---|
| OC(CBr)c1ccccc1 | 127 ± 3 | -139 ± 3 |  |
| BrC1(C2CO2)C=CCC=C1 | 151 ± 3 | +60 ± 3 | addition |
| Br[C@@H]1C=C([C@H]2CO2)C=CC1 | 168 ± 3 | +50 ± 3 | addition |
| Br[C@@]1([C@@H]2CO2)C=CC=CC1 | 170 ± 3 | +57 ± 3 | addition |
| Br[C@@H]1CC=CC=C1[C@H]1CO1 | 171 ± 3 | +49 ± 3 | addition |
| Br[C@@H]1C=CC=C([C@H]2CO2)C1 | 172 ± 3 | +48 ± 3 | addition |
| Br[C@H]1C=C[C@H]([C@@H]2CO2)C=C1 | 173 ± 3 | +62 ± 3 | addition |
| Br[C@@H]1C=CC([C@H]2CO2)=CC1 | 179 ± 3 | +49 ± 3 | addition |
| Br[C@@H]1C=CC([C@@H]2CO2)=CC1 | 180 ± 3 | +52 ± 3 | addition |
| Br[C@@H]1C=CC=C[C@H]1[C@H]1CO1 | 187 ± 3 | +62 ± 3 | addition |

Br.C1O[C@@H]1[C@@H]1CO1

| product | barrier (kJ/mol) | reaction energy (kJ/mol) | kind |
|---|---|---|---|
| O[C@@H](CBr)[C@@H]1CO1 | 128 ± 2 | -142 ± 2 |  |
| CO[C@@H](Br)[C@@H]1CO1 | 196 ± 2 | -96 ± 2 |  |

Br.c1ccc(CC2CO2)cc1

| product | barrier (kJ/mol) | reaction energy (kJ/mol) | kind |
|---|---|---|---|
| BrC1(CC2CO2)C=CCC=C1 | 153 ± 4 | +55 ± 4 | addition |
| Br[C@@H]1CC=CC=C1C[C@@H]1CO1 | 163 ± 4 | +44 ± 3 | addition |
| Br[C@@]1(C[C@H]2CO2)C=CC=CC1 | 164 ± 4 | +50 ± 4 | addition |
| Br[C@@H]1C=CC=C(C[C@@H]2CO2)C1 | 168 ± 4 | +46 ± 4 | addition |
| Br[C@@H]1CC=CC=C1C[C@H]1CO1 | 171 ± 3 | +49 ± 3 | addition |
| Br[C@@H]1C=C(C[C@@H]2CO2)C=CC1 | 171 ± 4 | +49 ± 4 | addition |
| Br[C@@H]1C=CC(C[C@H]2CO2)=CC1 | 180 ± 4 | +50 ± 3 | addition |
| Br[C@@H]1C=CC=C[C@H]1C[C@@H]1CO1 | 180 ± 3 | +58 ± 4 | addition |

C#CC1CO1.Cl

| product | barrier (kJ/mol) | reaction energy (kJ/mol) | kind |
|---|---|---|---|
| C#CC(Cl)CO | 149 ± 2 | -127 ± 2 |  |
| C=C(Cl)C1CO1 | 173 ± 2 | -140 ± 2 | addition |
| Cl/C=C/C1CO1 | 195 ± 2 | -135 ± 2 | addition |
| C#CC(Cl)OC | 238 ± 2 | -80 ± 2 |  |
| C#CCOCCl | 250 ± 2 | -94 ± 2 |  |

C#CCC1CO1.Cl

| product | barrier (kJ/mol) | reaction energy (kJ/mol) | kind |
|---|---|---|---|
| C=C(Cl)CC1CO1 | 163 ± 2 | -131 ± 2 | addition |
| Cl/C=C/CC1CO1 | 196 ± 2 | -123 ± 2 | addition |

Cl.OC1CO1

| product | barrier (kJ/mol) | reaction energy (kJ/mol) | kind |
|---|---|---|---|
| Cl.O=CCO | 5 ± 2 | -77 ± 1 |  |
| COC=O.Cl | 126 ± 2 | -121 ± 1 |  |
| OC(O)CCl | 151 ± 1 | -144 ± 1 |  |

COC(=O)C1CO1.Cl

| product | barrier (kJ/mol) | reaction energy (kJ/mol) | kind |
|---|---|---|---|
| CO.O=C(Cl)C1CO1 | 126 ± 2 | +57 ± 2 |  |

Cl.ClC1CO1

| product | barrier (kJ/mol) | reaction energy (kJ/mol) | kind |
|---|---|---|---|
| OCC(Cl)Cl | 140 ± 1 | -122 ± 1 |  |
| OC(Cl)CCl | 162 ± 2 | -143 ± 1 |  |